Computed reactions and their energies (gas phase, no zero-point energy; reactants and products apart; closed-shell steps only; from a machine-learned potential, ±0.6 kcal/mol)

reaction, reaction energy (kcal/mol)
C=C1CC[C@@H](Cl)[C@@H]1CCF >> C=C1CCC=C1CCF.Cl  12
C=C1CC[C@@H](Cl)[C@@H]1CCF >> C=C1CC=CC1CCF.Cl  19
C=C1CC[C@@H](Cl)[C@@H]1CCF >> C=CF.CC1=CC(Cl)CC1  21
C=C1CC[C@@H](Cl)[C@@H]1CCF >> C=C[C@@H]1C(=C)CC[C@H]1Cl.F  12
C=C1CC[C@@H](Cl)[C@@H]1CCF >> F[C@@]12CCC[C@H]1[C@H](Cl)CC2  -14
CC/C=C(\CC)NCS >> CCC/C(CC)=[NH+]\C[S-]  16
CC/C=C(\CC)NCS >> CC/C=C(\CC)[NH2+]C[S-]  25
CC/C=C(\CC)NCS >> C=N/C(=C/CC)CC.S  20
CC/C=C(\CC)NCS >> CC[C@@H]1NCS[C@H]1CC  -16
CCC(C=O)C(=N)C[SiH3] >> CC/C=C\O.N#CC[SiH3]  15
CCC(C=O)C(=N)C[SiH3] >> CCC1CO[SiH2]CC1=N  -39
CCC(C=O)C(=N)C[SiH3] >> CC/C(C=O)=C(\N)C[SiH3]  -6
CCC(C=O)C(=N)C[SiH3] >> C=C.N=C(/C=C/O)C[SiH3]  31
CCC(C=O)C(=N)C[SiH3] >> CC/C(=C/O)C(=N)C[SiH3]  -4
CCC(C=O)C(=N)C[SiH3] >> CCCC=O.N#CC[SiH3]  6
CCC=C=C(Br)C1(O)NO1 >> CCC=C=C(Br)/C(O)=[NH+]/[O-]  -12
CCC=C=C(Br)C1(O)NO1 >> CCC(C#CBr)NC(=O)O  -64
CCC=C=C(Br)C1(O)NO1 >> CCC=C=C(Br)C(=O)ON  -21
CCC=C=C(Br)C1(O)NO1 >> CCC=C=C(Br)NC(=O)O  -69
C[C@@H](O)[C@H]1CN1.O=C1C(=S)N(F)N2N=C1O2 >> CC(O)/C=[NH+]\CSc1c([O-])c(=O)nnn1F  -118
C=C(N)C(F)O/C=C\C >> CC(C=O)C/C(N)=C/F  -9
C=C(N)C(F)O/C=C\C >> C/C(N)=C\F.CC=C=O  16
C=C(N)C(F)O/C=C\C >> C=C1N[C@@H](CC)O[C@H]1F  -14
C=C(N)C(F)O/C=C\C >> C/C=C\OC(F)C(C)=N  -3
C=C(N)C(F)O/C=C\C >> C/C=C\F.C=C(N)C=O  9
C=C(N)C(F)O/C=C\C >> [CH-]=C([NH3+])C(F)O/C=C\C  69
C=C(N)C(F)O/C=C\C >> C=C(N)C(=O)F.C=CC  -6
C=C(N)C(F)O/C=C\C >> CC[C@@H]1C=C(N)[C@H](F)O1  -21
C/C=C(/S)OC.FC#CS >> CCC(S)(OC)C(F)=C=S  -46
C/C=C(/S)OC.FC#CS >> CO[C@@]1(S)[C@@H](C)[C@]1(F)[C]S  -9
C/C=C(/S)OC.FC#CS >> COC(=S)C(C)/C(F)=C/S  -75
C/C=C(/S)OC.FC#CS >> COC(=S)C(C)/C(S)=C/F  -73
C=CC(O)(CC)CF >> C=CCC(=O)CC.F  -2
C=CC(O)(CC)CF >> C=C/C(=C/C)CF.O  12
C=CC(O)(CC)CF >> CC[C@@]1(O)[C@@H](C)[C@@H]1F  9
C=CC(O)(CC)CF >> C=C=C(CC)CF.O  24
C=CC(O)(CC)CF >> C=C.CCC(=O)CF  14
C=CC(O)(CC)CF >> C=CC(=O)CF.CC  12
C=CC(O)(CC)CF >> C=CC(=O)CC.CF  11